Computed reactions and their energies (electronic energies, gas phase; reactants and products apart; closed-shell steps only; from a machine-learned potential)

Reactions of C=C(C#CC)C(C)=C=S

| product | reaction energy (kcal/mol) | kind |
|---|---|---|
| CC#CC1=C(C)C(=S)C1 | -4.7 ± 0.6 | ring closure (ring of 4) |
| C=C=C=C(C)SC#CC | 25.3 ± 0.6 | [3,3] sigmatropic shift |
| C=C=C=C(C)C(C)=C=S | 7.8 ± 0.6 | [1,5] hydrogen shift |

Reactions of C[C@@]1(S)C[C@@H](Cl)O1

| product | reaction energy (kcal/mol) | kind |
|---|---|---|
| CC(=S)CC(O)Cl | -11.3 ± 0.5 |  |
| C=C(S)CC=O.Cl | 5.8 ± 0.5 | loss of hydrogen chloride |
| CC1(S)C=CO1.Cl | 26.9 ± 0.5 | loss of hydrogen chloride |
| C=C1CC(Cl)O1.S | 22.5 ± 0.5 | loss of hydrogen sulfide |
| CC1=CC(Cl)O1.S | 27.4 ± 0.5 | loss of hydrogen sulfide |
| CC(=S)OC(C)Cl | -14.3 ± 0.5 |  |

Reactions of C/C(CSN)=N\N

| product | reaction energy (kcal/mol) | kind |
|---|---|---|
| C/C(=C\SN)NN | 11.6 ± 0.5 | [1,3] hydrogen shift |
| C.[NH-][N+]#CCSN | 46.2 ± 0.5 | loss of methane |

Reactions of CNON/C=C(\S)C(C)=O

| product | reaction energy (kcal/mol) | kind |
|---|---|---|
| CN[NH+](O)/C=C(\[S-])C(C)=O | -2.8 ± 0.7 |  |

Reactions of C=C(N)OC1(CN)CNN1

| product | reaction energy (kcal/mol) | kind |
|---|---|---|
| CC(N)=O.NCC1=CNN1 | -1.8 ± 0.7 |  |
| C=C(N)OC(=N)CN.C=N | -16.4 ± 0.7 | retro-[2+2] cycloaddition |
| CC(=N)OC1(CN)CNN1 | -10.6 ± 0.7 | [1,3] hydrogen shift |
| CC(N)=O.N/C=C1\CNN1 | -3.3 ± 0.7 |  |

Reactions of C=C=C(C)C(=O)O

| product | reaction energy (kcal/mol) | kind |
|---|---|---|
| CC#CC.O=C=O | -6.4 ± 0.3 | loss of carbon dioxide |
| Cc1ccoc1O | -6.5 ± 0.3 |  |
| C=C=CC.O=C=O | -2.4 ± 0.3 | loss of carbon dioxide |
| C#CC(C)=C=O.O | 40.0 ± 0.3 | loss of water |

Reactions of C=C(CC#CO)N1NO1

| product | reaction energy (kcal/mol) | kind |
|---|---|---|
| C=C(CC#CO)/N=[NH+]\[O-] | -46.1 ± 0.6 | ring opening |
| C=C(CC#CO)/N=[NH+]/[O-] | -44.5 ± 0.6 | ring opening |
| C=C(CC#CO)[N+](=N)[O-] | -48.1 ± 0.6 | ring opening |
| CC1(N2NO2)CC1=C=O | -18.8 ± 0.6 |  |

Reactions of C=CP(C)C.SC1=CCO1

| product | reaction energy (kcal/mol) | kind |
|---|---|---|
| CP(C)CCC1COC1=S | -48.2 ± 0.7 | addition |
| C[C@@H]([C@H]1COC1=S)P(C)C | -48.0 ± 0.7 | addition |
| CP(C)CCC1(S)C=CO1 | -27.4 ± 0.7 | addition |
| C[C@@H](P(C)C)[C@@]1(S)C=CO1 | -27.3 ± 0.7 | addition |